Ring closure (ring of 6): 5 computed examples (electronic energies, gas phase)

(reaction energy; kcal/mol)
C=C/C(CCF)=[O+]\C(C)=O>>CC1=[O+]CC=C(CCF)O1  -10.2 ± 0.7
N/C=C(/C#CN=S)CO>>NC1SN=C=C=C1CO  15.0 ± 2.1
C#C/C=N\C(=C)SC>>CSC1=NC=C=CC1  0.3 ± 0.6
[N-]=[N+]=CCCC[N+](=O)[O-]>>[N-]=NC1CCC[N+](=O)O1  22.1 ± 2.1
C=NC#CCNCC>>CC[NH+]1C[C-]=C=NC1  49.8 ± 0.6